Ring opening: 4 computed examples (electronic energies, gas phase; machine-learned potential)

(barrier, reaction energy; kcal/mol)
C[C@@H]1S[C@H](N=O)N1C | C/C=[N+](\C)C([S-])N=O | 28 ± 1 | 11 ± 1
CC1CC=C1CC#N | C=C/C(=C/C)CC#N | 35 ± 1 | -9 ± 1
N[C@@]1(O)C(=S)[C@H]1O | [NH2+]=C(O)/C([S-])=C/O | 2 ± 1 | -37 ± 1
[SiH3]CN1Cn2[nH]nc1[nH]s2 | [NH-]/N=C1/N[S+]=NCN1C[SiH3] | 4 ± 1 | -26 ± 2